Easiest reactions found, calculated (gas phase, electronic energies; relative to separate molecules; products apart, ions in contact; closed-shell steps only; from a machine-learned potential)

# C=C1CS/C(=C\O)C1=O
  O/C=C1\SCC2=C1OC2   ΔE = 1.90 ± 0.03 eV, barrier 2.91 ± 0.03 eV  (ring closure (ring of 4))
  C=C1CC(O)C(=S)C1=O   ΔE = 0.32 ± 0.03 eV, barrier 2.94 ± 0.09 eV  ([3,3] sigmatropic shift)


# CC=C=CC1(NO)C=C1
  C=C/C(C=C=CC)=[NH+]\[O-]   ΔE = -1.78 ± 0.03 eV, barrier 0.97 ± 0.03 eV
  C=C/C(C=C=CC)=N/O   ΔE = -2.08 ± 0.03 eV, barrier 1.32 ± 0.03 eV


# C#C/C(C)=C(\N)C=C
  C#CC(=C)/C(N)=C\C   ΔE = 0.31 ± 0.02 eV, barrier 1.82 ± 0.02 eV  ([1,5] hydrogen shift)
  C=C=C(C)C(=N)C=C   ΔE = 0.01 ± 0.02 eV, barrier 2.04 ± 0.02 eV  ([1,5] hydrogen shift)
  C#CC1(C)CC=C1N   ΔE = 0.51 ± 0.02 eV, barrier 2.04 ± 0.02 eV  (ring closure (ring of 4))
  C#C/C(C)=C(\[NH3+])[C-]=C   ΔE = 3.03 ± 0.02 eV, barrier 3.38 ± 0.02 eV  ([1,3] hydrogen shift)


# [NH2+]=CCC(=O)O
  NC(O)CC#[O+]   ΔE = 1.63 ± 0.02 eV, barrier 1.83 ± 0.02 eV  ([1,3] shift of a group)
  [NH2+]=CC=C(O)O   ΔE = 0.10 ± 0.02 eV, barrier 2.35 ± 0.02 eV  ([1,3] hydrogen shift)
  N=CCC(O)=[OH+]   ΔE = 1.38 ± 0.02 eV, barrier 2.49 ± 0.02 eV  ([1,5] hydrogen shift)
  CC=[NH2+].O=C=O   ΔE = -0.39 ± 0.02 eV, barrier 2.61 ± 0.02 eV  (loss of carbon dioxide)
  N/C=C\C#[O+].O   ΔE = 0.84 ± 0.02 eV, barrier 2.73 ± 0.02 eV  (loss of water)
  [NH3+]C1CC(=O)O1   ΔE = 1.19 ± 0.02 eV, barrier 2.74 ± 0.02 eV
  N=CCC#[O+].O   ΔE = 2.23 ± 0.02 eV, barrier 3.18 ± 0.02 eV  (loss of water)


# CCO[C@@H](C)[C@@H](CN)OCC
  CCO[C-](C[NH3+])C(C)OCC   ΔE = 2.88 ± 0.03 eV, barrier 3.09 ± 0.03 eV  ([1,3] hydrogen shift)
  C=C.CCO[C@H](CN)[C@H](C)O   ΔE = 0.64 ± 0.03 eV, barrier 3.10 ± 0.03 eV  (loss of ethylene)


# C=C(N)CC(N)(S)C#N
  C[C@@]1(N)C[C@](N)(C#N)S1   ΔE = -0.24 ± 0.03 eV, barrier 1.07 ± 0.03 eV
  C=C(N)CC([NH3+])([S-])C#N   ΔE = 0.77 ± 0.03 eV, barrier 1.27 ± 0.03 eV  ([1,3] hydrogen shift)
  C=C(N)CC(=N)C#N.S   ΔE = 0.65 ± 0.03 eV, barrier 1.82 ± 0.03 eV  (loss of hydrogen sulfide)
  C=C(C)N.N#CC(=N)S   ΔE = 0.84 ± 0.03 eV, barrier 1.98 ± 0.03 eV
  C=C(N)CC1(N)SC1=N   ΔE = 0.57 ± 0.03 eV, barrier 2.91 ± 0.03 eV


# C/N=C(\Cl)OCl.C=C(S)CC
  CCC(=S)CC(Cl)(NC)OCl   ΔE = -0.87 ± 0.03 eV, barrier 0.91 ± 0.03 eV  (addition)
  CCC(S)(Cl)CO/C(Cl)=N/C   ΔE = -2.65 ± 0.03 eV, barrier 1.10 ± 0.09 eV
  C=N[C@@](Cl)(C[C@H](S)CC)OCl   ΔE = -0.64 ± 0.03 eV, barrier 1.48 ± 0.04 eV  (addition)
  C/C=C(/S)CC(Cl)(NC)OCl   ΔE = -0.83 ± 0.03 eV, barrier 1.66 ± 0.03 eV  (addition)
  C=N[C@@](Cl)(OCl)[C@](C)(S)CC   ΔE = -0.75 ± 0.03 eV, barrier 1.82 ± 0.03 eV  (addition)


# ON1CCC[SiH](O)C1
  C=[N+]1CCC[SiH]1[O-].O   ΔE = -0.43 ± 0.02 eV, barrier 1.73 ± 0.03 eV  (loss of water)
  O.O[SiH]1CCC=NC1   ΔE = -0.91 ± 0.02 eV, barrier 2.56 ± 0.03 eV  (loss of water)
  O.O[SiH]1C=NCCC1   ΔE = -0.77 ± 0.02 eV, barrier 2.58 ± 0.02 eV  (loss of water)
  C=CC[SiH](O)CNO   ΔE = 0.71 ± 0.02 eV, barrier 3.07 ± 0.02 eV
  CCCN(O)C[SiH]=O   ΔE = 1.78 ± 0.03 eV, barrier 3.09 ± 0.02 eV
  OCN1CC[SiH](O)C1   ΔE = -1.03 ± 0.02 eV, barrier 3.53 ± 0.02 eV